Substituent effects on [R]c1ccccc1 with hydroxide (hydrogen transfer between molecules), computed (gas phase, no zero-point energy; relative to the pair in contact; products in contact; lowest routes found; machine-learned potential)

R = dimethylamino: CN(C)c1ccccc1.[OH-] → CN(C)c1c[c-]ccc1.O

| R | barrier (kcal/mol) | reaction energy (kcal/mol) |
|---|---|---|
| bromo | 3.4 ± 0.6 | +1.1 ± 0.6 |
| propynyl | 5.2 ± 0.4 | +3.8 ± 0.4 |
| formyl | 8.9 ± 0.4 | +6.9 ± 0.5 |
| methyl | 10.2 ± 0.3 | +9.3 ± 0.4 |
| difluoromethyl | 12.1 ± 0.7 | +10.3 ± 0.7 |
| propargyl | 12.8 ± 0.4 | +11.7 ± 0.4 |
| dimethylamino | 13.9 ± 0.7 | +12.4 ± 0.7 |